Calculated reactions and barriers (gas phase, no zero-point energy; reactants and products apart; closed-shell steps only; from a machine-learned potential, ±0.6 kcal/mol)

C[C:4]([CH:3]1C[BH2-:2]1)=[OH+:5].S[C@H]1S[C@@H]1[CH3:1] → C[C@:4]1([CH2:1][C@H]2S[C@@H]2S)[CH2:3]C[BH2-:2][OH+:5]1 (two become one): broken C1–H6, B2–C3; formed C1–C4, H6–C3, B2–O5; activation energy 88.5 kcal/mol; ΔE -25.5 kcal/mol

CCC=C=CC(C)([NH2:1])[SH:2] → CCC=C=CC(C)([NH3+:1])[S-:2] ([1,3] hydrogen shift): broken S2–H3; formed N1–H3; activation energy 31.7 kcal/mol; ΔE 19.8 kcal/mol

CCC=[C:1]=[CH:2]C(C)(N)[SH:3] → CC/C=[CH:1]\[C@H:2]1[C@@](C)(N)[S:3]1 (rearrangement): broken S3–H4; formed C1–H4, C2–S3; activation energy 35.7 kcal/mol; ΔE -16.5 kcal/mol

CCC=C=C[C:1](C)([NH2:2])[SH:3] → CCC=C=C[C:1](C)=[NH:2].[SH2:3] (loss of hydrogen sulfide): broken C1–S3, N2–H4; formed S3–H4; activation energy 42.7 kcal/mol; ΔE 11.2 kcal/mol

CC[CH:1]=C=C[C:2](C)(S)[NH2:3] → CC[C:1]#C/C=[C:2](\C)S.[NH3:3] (loss of ammonia): broken C1–H4, C2–N3; formed N3–H4; activation energy 58.4 kcal/mol; ΔE 10.5 kcal/mol

CCC=C=[CH:1]C(C)(S)[NH2:2] → CCC=C=[C-:1]C(C)(S)[NH3+:2] ([1,3] hydrogen shift): broken C1–H3; formed N2–H3; activation energy 62.0 kcal/mol; ΔE 55.5 kcal/mol

CCC=C=[CH:1][C:2](C)(N)[SH:3] → CCC=C=[CH2:1].C[C:2](N)=[S:3] (fragmentation): broken C1–C2, S3–H4; formed C1–H4; activation energy 64.5 kcal/mol; ΔE 5.9 kcal/mol